Computed reactions, easiest found (electronic energies, gas phase; reactants and products apart; from a machine-learned potential)

Reactions of C=CC/C=C\O.O=C1[C@@H]2[C@H](F)N12
- O=C=N[C@@H](F)[C@@H]1C[C@H]1C/C=C\O: barrier 17.8 ± 0.8 kcal/mol, ΔE = -68.5 ± 0.8 kcal/mol


Reactions of C/C(O)=C/OC(C)C(C)C
- C=CC(C)C.CC(O)C=O: barrier 47.3 ± 0.4 kcal/mol, ΔE = +13.9 ± 0.4 kcal/mol
- C.CC(C)C(C)OC=C=O: barrier 99.5 ± 0.4 kcal/mol, ΔE = +29.0 ± 0.4 kcal/mol